Computed reactant, transition state and product (gas phase, electronic energies; from a machine-learned potential, ±0.8 kcal/mol)

CC(=O)[C@H]1NC(=S)N=C[C@H]1N → CC(=O)C1=[NH+]C([S-])=NCC1N (hydrogen shift)

Reactant (Å):
C -2.0 -0.0 -1.6
C -0.5 -0.3 -1.7
O -0.0 -1.0 -2.6
C 0.5 0.2 -0.7
N -0.1 1.3 0.2
C 0.3 1.5 1.4
S -0.6 2.4 2.5
N 1.5 0.9 1.8
C 1.8 -0.2 1.3
C 1.0 -0.9 0.2
N -0.2 -1.6 0.8
H -2.5 -0.6 -2.3
H -2.3 -0.2 -0.6
H -2.1 1.0 -1.8
H 1.3 0.6 -1.3
H -0.9 1.8 -0.1
H 2.7 -0.7 1.6
H 1.5 -1.6 -0.4
H -0.6 -1.0 1.5
H 0.1 -2.5 1.2

Transition state (Å), 53 kcal/mol above it:
C -1.5 0.6 -2.3
C -0.5 -0.4 -1.7
O -0.1 -1.3 -2.3
C -0.0 -0.1 -0.3
N -0.6 0.8 0.4
C 0.0 1.2 1.7
S -0.9 2.0 2.8
N 1.3 0.9 1.7
C 1.7 -0.1 0.9
C 0.7 -1.2 0.4
N -0.1 -1.9 1.4
H -1.7 0.4 -3.4
H -2.4 0.6 -1.8
H -1.1 1.6 -2.2
H 1.4 0.4 -0.4
H -1.3 1.5 0.1
H 2.8 -0.3 0.8
H 1.2 -1.9 -0.2
H -0.4 -1.2 2.1
H 0.4 -2.6 1.9

Product (Å), at +21 kcal/mol:
C -2.1 0.3 -2.0
C -0.8 -0.4 -1.7
O -0.4 -1.3 -2.3
C -0.1 -0.0 -0.4
N -0.3 1.1 0.2
C 0.2 1.5 1.5
S -0.8 2.5 2.3
N 1.3 0.9 1.9
C 2.0 -0.0 0.9
C 1.0 -0.9 0.2
N 0.2 -1.8 1.0
H -2.6 -0.2 -2.8
H -2.8 0.2 -1.1
H -2.0 1.3 -2.2
H 2.5 0.6 0.2
H -1.1 1.7 -0.1
H 2.7 -0.6 1.5
H 1.4 -1.5 -0.6
H 0.0 -1.4 1.9
H 0.7 -2.7 1.2

Bond lengths, start to saddle to product (Å; atoms in order): C4–H15 1.09, 1.54, 2.76; C9–H15 2.72, 1.36, 1.10